Calculated reaction energies (electronic energies, gas phase; relative to separate molecules; machine-learned potential, ±3 kJ/mol)

C=[N+](C)[O-].CC(C)C#N

| product | reaction energy (kJ/mol) |
|---|---|
| CC(C)C1=NCN(C)O1 | -97 |
| CN(C)OC(C)(C)C#N | -62 |